Computed activation energies (electronic energies, gas phase; closed-shell steps only; ±0.7 kcal/mol)

Reactant: C[C@H](C(=N)NC#N)[C@@H](C)O
Product: C/C=C(/C)C(=N)NC#N.O
Barrier: 74 kcal/mol

Reactant: C[C@H](C(=N)NC#N)[C@@H](C)O
Product: C.CC(C=O)C(=N)NC#N
Barrier: 91 kcal/mol

Reactant: C[C@H](C(=N)NC#N)[C@@H](C)O
Product: CCC(C)O.N#CN=C=N
Barrier: 100 kcal/mol

Reactant: C[C@H](C(=N)NC#N)[C@@H](C)O
Product: CCC(C)O.N#CNC#N
Barrier: 109 kcal/mol

Reactant: COC(=O)CNC(=O)CN
Product: COC(=O)C/N=C(/O)CN
Barrier: 51 kcal/mol

Reactant: COC(=O)CNC(=O)CN
Product: CN.COC(=O)CN=C=O
Barrier: 108 kcal/mol

Reactant: NO[C@@H](O)[C@H]1OC(=O)S1
Product: NOC(O)C=S.O=C=O
Barrier: 38 kcal/mol

Reactant: NO[C@@H](O)[C@H]1OC(=O)S1
Product: NOC(O)C=O.O=C=S
Barrier: 39 kcal/mol

Reactant: NO[C@@H](O)[C@H]1OC(=O)S1
Product: NO.O=CC1OC(=O)S1
Barrier: 64 kcal/mol

Reactant: C=CCCNC(=O)C(N)P(C)C
Product: C=CCCN=C=O.CP(C)CN
Barrier: 86 kcal/mol

Reactant: C=CCCNC(=O)C(N)P(C)C
Product: C=CC.C=NC(=O)C(N)P(C)C
Barrier: 100 kcal/mol